Lowest calculated barriers found (gas phase, no zero-point energy)

C=NC1=CNOC1(C)C

| product | reaction energy (kcal/mol) | barrier (kcal/mol) | kind |
|---|---|---|---|
| C=[N+]=C(C=N)C(C)(C)[O-] | 34.3 ± 2.1 | 38.2 ± 2.1 | ring opening |
| C=NC1[C]NOC1(C)C | 21.1 ± 0.7 | 57.9 ± 0.6 | [1,2] hydrogen shift |
| C/N=C1\C=NOC1(C)C | -20.5 ± 0.6 | 83.4 ± 0.6 | [1,5] hydrogen shift |

CC[C@H]1[C@@H]2OC[C@H]1O2

| product | reaction energy (kcal/mol) | barrier (kcal/mol) | kind |
|---|---|---|---|
| CC/C=C/OCC=O | -8.8 ± 0.3 | 36.7 ± 0.3 |  |
| CC/C=C/COC=O | -28.8 ± 0.3 | 50.7 ± 0.4 |  |
| CCC1=COC1CO | 3.5 ± 0.3 | 62.8 ± 0.4 |  |
| CCCC1O[C]CO1 | 21.0 ± 0.4 | 71.4 ± 0.3 |  |